Calculated barriers (gas phase, electronic energies; closed-shell steps only; machine-learned potential, ±0.7 kcal/mol)

Reactions of CC1=C(CNS)OCC1

| product | barrier (kcal/mol) |
|---|---|
| C=C1CCOC1=C.NS | 69.8 |
| C/C=C(/C)C(=O)CNS | 74.5 |